Calculated reactions, lowest barriers found (gas phase, electronic energies; relative to separate molecules; products apart, ions in contact; closed-shell steps only; from a machine-learned potential)

reaction, barrier, reaction energy (kcal/mol)
CCC1BN1.NB1C/C1=C/S>>CCC1[BH-]2C/C(=C/S)B(N)[NH+]21,1.4 ± 0.8,-86.5 ± 0.8
CCC1BN1.NB1C/C1=C/S>>CCC1NBC/C(=C/S)B1N,13.4 ± 0.8,-99.1 ± 0.8
C[C@@]1(O)CO[C@]12CO2>>C[C@@]12CO[C@]1(CO)O2,46.4 ± 0.4,+4.6 ± 0.3
C[C@@]1(O)CO[C@]12CO2>>COC1(C(C)=O)CO1,80.2 ± 0.3,-8.6 ± 0.3
CP(C)CCOC=O>>C=CP(C)C.O=CO,51.4 ± 0.6,+16.0 ± 0.6
CP(C)CCOC=O>>CP(C)CCO.[C-]#[O+],72.5 ± 0.6,+12.5 ± 0.6
CP(C)CCOC=O>>C=O.CP(C)CC=O,77.8 ± 0.6,+30.7 ± 0.6
CP(C)CCOC=O>>CCP(C)C.O=C=O,80.5 ± 0.6,-18.9 ± 0.6
CP(C)CCOC=O>>CP(CC=O)CCO,90.2 ± 0.6,+13.0 ± 0.6
CP(C)CCOC=O>>CP(C)C[C@@H]1O[C@H]1O,91.3 ± 2.1,+26.4 ± 0.6
CP(C)CCOC=O>>CP(C)OC1CCO1,96.4 ± 0.6,+15.2 ± 0.6
CC(=O)OC(C)CC#N>>C/C=C\C#N.CC(=O)O,46.5 ± 0.6,+15.0 ± 0.6
CC(=O)OC(C)CC#N>>C=CCC#N.CC(=O)O,53.3 ± 0.6,+19.0 ± 0.6
CC(=O)OC(C)CC#N>>C[C@@H]1C=C=N[C@@](C)(O)O1,69.7 ± 0.7,+63.8 ± 0.7
CC(=O)OC(C)CC#N>>C=C=N.C=COC(C)=O,73.8 ± 0.6,+53.9 ± 0.6
CC(=O)OC(C)CC#N>>C=C(O)OC(C)CC#N,75.4 ± 0.6,+27.3 ± 0.6
CC(=O)OC(C)CC#N>>CC(=O)CC#N.CC=O,87.0 ± 0.6,+29.1 ± 0.6
CC(=O)OC(C)CC#N>>CC(=O)CC#N.C[C]O,104.9 ± 0.6,+80.0 ± 0.6
C[C@@H]([SiH3])[C@](S)(C#CN)CF>>C[C@@H]([SiH3])[C@]1(CF)S[C@@H]1[C]N,42.7 ± 0.8,+5.5 ± 0.7
C[C@@H]([SiH3])[C@](S)(C#CN)CF>>C[C@H]1[SiH2][C@H]([C]N)[C@]1(S)CF,44.5 ± 0.8,+3.3 ± 0.7
C[C@@H]([SiH3])[C@](S)(C#CN)CF>>C=C[SiH3].NC=C=C(S)CF,56.9 ± 0.7,+21.4 ± 0.7
C[C@@H]([SiH3])[C@](S)(C#CN)CF>>CC[SiH3].NC#CC(=S)CF,73.0 ± 0.7,+15.2 ± 0.7
C[C@@H]([SiH3])[C@](S)(C#CN)CF>>C[C@@H]([SiH3])[C@](S)(C=C=N)CF,74.8 ± 0.7,-10.9 ± 0.7
C=C=C(CC)/N=C/C>>C=C1C(CC)=NC1C,29.7 ± 0.6,-10.3 ± 0.6
C=C=C(CC)/N=C/C>>C#C/C(CC)=N\CC,42.5 ± 0.6,+1.3 ± 0.6
C=C=C(CC)/N=C/C>>C=C/N=C(\C=C)CC,61.2 ± 0.6,-11.7 ± 0.6
C=C=C(CC)/N=C/C>>C=C=C(CC)NC=C,67.4 ± 0.6,+4.9 ± 0.6
C=C=C(CC)/N=C/C>>C=C.C=C=C=NCC,67.5 ± 0.6,+38.7 ± 0.6
C=C=C(CC)/N=C/C>>C=C1/C(=N/CC)C1C,71.5 ± 2.1,+18.2 ± 0.6
N#CCCC=[OH+]>>[NH+]#CCCC=O,13.1 ± 0.4,-9.6 ± 0.5
N#CCCC=[OH+]>>[NH+]#CC/C=C\O,58.2 ± 0.4,-3.8 ± 0.4
N#CCCC=[OH+]>>[NH+]#CCC[C]O,60.6 ± 0.5,+39.5 ± 0.5
N#CCCC=[OH+]>>C=C=N.C=C=[OH+],88.0 ± 0.5,+67.8 ± 0.5
CNSC(Cl)C1(C)CC1>>CC/C(C)=C(/Cl)SNC,72.7 ± 2.1,-9.8 ± 0.6
CNSC(Cl)C1(C)CC1>>CNSC1(Cl)CC1(C)C,100.0 ± 2.1,-0.8 ± 0.6
O=COCCc1cccs1>>C=Cc1cccs1.O=CO,53.3 ± 0.7,+12.7 ± 0.7
O=COCCc1cccs1>>O[C@@H]1OCC=C2SC=C[C@H]21,92.3 ± 0.7,+23.1 ± 0.7
O=COCCc1cccs1>>O=COC/C=C1/C=CCS1,96.9 ± 0.7,+15.0 ± 0.7
O=COCCc1cccs1>>O=COCCC=C=CC=S,104.2 ± 0.7,+47.3 ± 0.7
O=COCCc1cccs1>>C=C=CC(=S)CCOC=O,107.0 ± 0.7,+45.0 ± 0.7
O=C(O)CCC=[OH+]>>OC(=[OH+])[C@@H]1C[C@H]1O,67.3 ± 0.3,+11.0 ± 0.3
CC(=O)OC(CO)CC#N>>CC(=O)OCC(O)CC#N,57.8 ± 0.7,-1.4 ± 0.7
CC(=O)OC(CO)CC#N>>CC(=O)OC1COC(=N)C1,64.2 ± 0.7,-3.6 ± 0.7
CC(=O)OC(CO)CC#N>>C[C@@]1(O)N=C=C[C@@H](CO)O1,70.4 ± 0.7,+65.4 ± 0.7
CC(=O)OC(CO)CC#N>>CC(=O)O.N#CC/C=C/O,74.6 ± 0.7,+13.9 ± 0.7
CC(=O)OC(CO)CC#N>>C=C(CC#N)OC(C)=O.O,76.1 ± 0.7,+14.6 ± 0.7
CC(=O)OC(CO)CC#N>>C=C(O)OC(CO)CC#N,76.5 ± 0.7,+27.8 ± 0.7
CC(=O)OC(CO)CC#N>>C=C=O.N#CCC(O)CO,77.3 ± 0.7,+38.2 ± 0.7
CC(=O)OC(CO)CC#N>>CC(=O)OC(C=C=N)CO,94.8 ± 0.7,+27.2 ± 0.7
CC(=O)OC(CO)CC#N>>C=O.CC(=O)OCCC#N,101.2 ± 0.7,+21.7 ± 0.7
O=COCCc1ccco1>>C=Cc1ccco1.O=CO,53.3 ± 0.4,+12.7 ± 0.4
O=COCCc1ccco1>>OCCc1ccco1.[C-]#[O+],71.5 ± 0.4,+11.7 ± 0.4
O=COCCc1ccco1>>C1=C[C@@]23CCO[C@@H](O2)[C@@H]1O3,79.3 ± 0.4,+74.0 ± 0.5
O=COCCc1ccco1>>O=CO[C@@H]1C[C@]12C=CCO2,85.7 ± 0.5,+32.7 ± 0.4
O=COCCc1ccco1>>O[C@@H]1OCC=C2OC=C[C@H]21,86.9 ± 0.5,+23.7 ± 0.4